Computed reactions and their energies (gas phase, electronic energies; reactants and products apart; closed-shell steps only)

CN[C@@:1]12[CH2:2][C@:3]1(Cl)[S:4]2 → CN[C:1](=[CH2:2])[C:3](Cl)=[S:4] (rearrangement): broken C1-S4, C2-C3; ΔE -34.9 ± 0.5 kcal/mol

CN[C@@:1]12C[C@:2]1([Cl:3])[S:4]2 → CN[C:1]1([Cl:3])C[C:2]1=[S:4] (rearrangement): broken C1-S4, C2-Cl3; formed C1-Cl3; ΔE -9.7 ± 0.5 kcal/mol

CN[C@@:1]12[CH2:2][C@:3]1(Cl)[S:4]2 → CN[C:1]([C:3](Cl)=[CH2:2])=[S:4] (rearrangement): broken C1-C2, C3-S4; ΔE -46.7 ± 0.5 kcal/mol

CN[C@:1]12[C@](Cl)([CH2:2]1)[S:3]2 → CN[C:1]1=[CH:2]C1(Cl)[SH:3] (rearrangement): broken C1-S3, C2-H4; formed S3-H4; ΔE -1.6 ± 0.5 kcal/mol

---

CC(=O)NCOC(=O)/[CH:1]=C/[SH:2] → CC(=O)NCOC(=O)[CH2:1]C=[S:2] ([1,3] hydrogen shift): broken S2-H3; formed C1-H3; ΔE 3.6 ± 0.8 kcal/mol

CC(=O)[NH:3]COC(=O)/[CH:2]=[CH:1]/S → CC(=O)[N:3]1COC(=O)[CH2:2][CH:1]1S (rearrangement): broken N3-H4; formed C1-N3, C2-H4; ΔE -1.0 ± 0.8 kcal/mol

CC([NH:3]COC(=O)/[CH:2]=[CH:1]/S)=[O:4] → CC1=[N:3]COC(=O)[CH:2]([CH2:1]S)[O:4]1 (rearrangement): broken N3-H5; formed C1-H5, C2-O4; ΔE 19.9 ± 0.8 kcal/mol

CC(=O)[NH:3]COC(=O)/[CH:2]=[CH:1]/S → CC(=O)[N:3]1COC(=O)[CH:2]1[CH2:1]S (rearrangement): broken N3-H4; formed C1-H4, C2-N3; ΔE -1.7 ± 0.8 kcal/mol

CC(=O)NC[O:3][C:2](=O)/[CH:1]=C/S → CC(=O)NC[OH:3].O=[C:2]=[C:1]=CS (fragmentation): broken C1-H4, C2-O3; formed O3-H4; ΔE 51.1 ± 0.8 kcal/mol

O=C(/C=C/S)OC[NH:1][C:2](=O)[CH3:3] → O=C(/C=C/S)OC[N:1]=[C:2]=O.[CH4:3] (loss of methane): broken N1-H4, C2-C3; formed C3-H4; ΔE 19.2 ± 0.8 kcal/mol

---

CSCOc1[nH+][c-][cH:1][s:2]1 → CSCOC(NC#[CH:1])=[S:2] (ring opening): broken C1-S2; ΔE -9.4 ± 0.6 kcal/mol

CSCOc1sc[c-:2][nH+:1]1 → CSCOc1sc[cH:2][n:1]1 ([1,2] hydrogen shift): broken N1-H3; formed C2-H3; ΔE -48.2 ± 0.6 kcal/mol

CSCO[c:1]1[nH+][c-:2]c[s:3]1 → CSCO[C:1]N[C:2]1=C[S:3]1 ([1,3] shift of a group): broken C1-S3; formed C2-S3; ΔE 41.9 ± 0.6 kcal/mol

---

C[C@@:3]1([S:2][CH3:1])C=[N:4]O[C@@]1(F)Cl → C[C:3]1=C[NH:4]OC1(F)Cl.[CH2:1]=[S:2] (fragmentation): broken C1-H5, S2-C3; formed N4-H5; ΔE 33.8 ± 0.7 kcal/mol

CS[C@:1]1(C)C=[N:2][O:3][C@@:4]1(F)Cl → CS[C:1]1(C)C=[N:2]1.F[C:4](Cl)=[O:3] (fragmentation): broken C1-C4, N2-O3; formed C1-N2; ΔE 13.2 ± 0.8 kcal/mol

CS[C@:1]1(C)[CH:2]=[N:3][O:4][C@@:5]1(F)Cl → CS[C:1](C)=[C:2]=[NH:3].F[C:5](Cl)=[O:4] (fragmentation): broken C1-C5, C2-H6, N3-O4; formed N3-H6; ΔE -3.4 ± 0.7 kcal/mol

---

F/C(=N\S)[CH:1]([SH:2])[Br:3] → F/C(=N\S)[CH:1]=[S:2].[BrH:3] (loss of hydrogen bromide): broken C1-Br3, S2-H4; formed Br3-H4; ΔE 14.9 ± 0.5 kcal/mol

F/C(=N\[SH:1])[CH:2](S)[Br:3] → F/C([N-][SH+:1][Br:3])=[CH:2]\S ([1,4] shift of a group): broken C2-Br3; formed S1-Br3; ΔE 24.3 ± 0.5 kcal/mol

SC(Br)/[C:2](=N/[SH:3])[F:1] → SC(Br)[C:2]#[N+][S-:3].[FH:1] (loss of hydrogen fluoride): broken F1-C2, S3-H4; formed F1-H4; ΔE 22.8 ± 0.5 kcal/mol

F/C(=[N:1]\S)[CH:2](S)Br → F/C([NH:1]S)=[C:2](/S)Br ([1,3] hydrogen shift): broken C2-H3; formed N1-H3; ΔE 10.8 ± 0.5 kcal/mol

---

CCS[O:1][CH:2](N)[CH2:3][SiH3:4] → CCS[O:1][SiH3:4].N[CH:2]=[CH2:3] (fragmentation): broken O1-C2, C3-Si4; formed O1-Si4; ΔE -0.9 ± 0.6 kcal/mol

CCS[O:1][CH:2](C[SiH3])[NH2:3] → CCS[OH:1].[SiH3]C[CH:2]=[NH:3] (fragmentation): broken O1-C2, N3-H4; formed O1-H4; ΔE 18.4 ± 0.6 kcal/mol

CCS[O:1][CH:2](N)[CH2:3][SiH3] → CCS[OH:1].N/[CH:2]=[CH:3]\[SiH3] (fragmentation): broken O1-C2, C3-H4; formed O1-H4; ΔE 18.3 ± 0.6 kcal/mol

C[CH2:1][S:2][O:3]C(N)C[SiH3] → C[CH:1]=[S:2].NC(C[SiH3])[OH:3] (fragmentation): broken C1-H4, S2-O3; formed O3-H4; ΔE 8.6 ± 0.6 kcal/mol

CCSO[CH:1]([NH2:2])[CH2:3][SiH3] → CCSO/[CH:1]=[CH:3]/[SiH3].[NH3:2] (loss of ammonia): broken C1-N2, C3-H4; formed N2-H4; ΔE 20.2 ± 0.6 kcal/mol

---

C=NO[C@H:1]([Br:2])[C@H:3](C)F → C=NO/[CH:1]=[C:3](\C)F.[BrH:2] (loss of hydrogen bromide): broken C1-Br2, C3-H4; formed Br2-H4; ΔE 23.8 ± 0.6 kcal/mol

C[C@H](F)[C@@H](Br)[O:3][N:2]=[CH2:1] → C[C@H](F)[C@@H](Br)[OH:3].[CH:1]#[N:2] (loss of hydrogen cyanide): broken C1-H4, N2-O3; formed O3-H4; ΔE -26.6 ± 0.6 kcal/mol

C=[N:1][O:2][C@@H:3]([C@H](C)F)[Br:4] → C=[N:1][Br:4].CC(F)[CH:3]=[O:2] (fragmentation): broken N1-O2, C3-Br4; formed N1-Br4; ΔE 3.7 ± 0.6 kcal/mol

C[C@@H:4](F)[C@H:3](Br)[O:2]N=[CH2:1] → C/[C:4](F)=[CH:3]/Br.N([CH3:1])=[O:2] (fragmentation): broken O2-C3, C4-H5; formed C1-H5; ΔE 32.1 ± 0.6 kcal/mol

---

ClOC1([OH:1])CC1.OC1=[CH:2]C[CH:3]=C1 → OC1=C[CH:3]([O:1]C2(OCl)CC2)C[CH2:2]1 (addition): broken O1-H4; formed O1-C3, H4-C2; ΔE -14.8 ± 0.8 kcal/mol

ClOC1([OH:1])CC1.OC1=CC[CH:2]=[CH:3]1 → OC1=CC[CH:2]([O:1]C2(OCl)CC2)[CH2:3]1 (addition): broken O1-H4; formed O1-C2, H4-C3; ΔE -12.7 ± 0.8 kcal/mol

OC1(OCl)C[CH2:1]1.OC1=[CH:2]C[CH:3]=C1 → OC1=C[CH2:3]C[C@@H:2]1[C@@H:1]1C[C@@]1(O)OCl (addition): broken C1-H4; formed C1-C2, H4-C3; ΔE -21.8 ± 0.8 kcal/mol

---

C=CC(=[O:1])[O:2][CH2:3][CH2:4]C → C=CC([OH:1])=[O:2].C[CH:4]=[CH2:3] (loss of propene): broken O2-C3, C4-H5; formed O1-H5; ΔE 15.6 ± 0.3 kcal/mol

CC[CH2:4][O:3][C:2](=O)C=[CH2:1] → CC[CH:4]=[O:3].O=[C:2]=C[CH3:1] (fragmentation): broken C2-O3, C4-H5; formed C1-H5; ΔE 28.6 ± 0.3 kcal/mol

C[CH2:3]COC(=O)[CH:2]=[CH2:1] → C[CH:3]1COC(=O)[CH2:2][CH2:1]1 (rearrangement): broken C3-H4; formed C1-C3, C2-H4; ΔE -14.2 ± 0.3 kcal/mol

---

CC1=N[CH2:1][CH:2]([SiH3])[S:3][N:4]1S → C/C(N=[CH2:1])=[N:4]\S.[SiH3][CH:2]=[S:3] (retro-[4+2] cycloaddition): broken C1-C2, S3-N4; ΔE 30.9 ± 0.6 kcal/mol

CC1=[N:1]C[CH:2]([SiH3])[S:3][N:4]1S → C/C([NH:1]C[C:2]([SiH3])=[S:3])=[N:4]\S (rearrangement): broken C2-H5, S3-N4; formed N1-H5; ΔE -1.5 ± 0.6 kcal/mol

[SiH3]C1C[N:2]=C([CH3:1])N(S)S1 → [SiH3]C1C[NH:2]C(=[CH2:1])N(S)S1 ([1,3] hydrogen shift): broken C1-H3; formed N2-H3; ΔE 10.2 ± 0.7 kcal/mol

CC1=N[CH2:1][CH:2]([SiH3])[S:3]N1S → C/C(=N/[CH:1]=[CH:2]/[SiH3])N(S)[SH:3] (rearrangement): broken C1-H4, C2-S3; formed S3-H4; ΔE 18.9 ± 0.6 kcal/mol

---

C[C:2](=[CH2:1])[B:3](C)[C:4](=O)N(CO)[SH:5] → C[C:2]1([CH3:1])[B:3](C)[S:5]N(CO)[C:4]1=O (rearrangement): broken B3-C4, S5-H6; formed C1-H6, C2-C4, B3-S5; ΔE -40.6 ± 0.8 kcal/mol

C=C(C)B(C)C(=[O:1])[N:2](S)[CH2:3][OH:4] → C=C(C)B(C)/C([OH:1])=[N:2]/S.[CH2:3]=[O:4] (loss of formaldehyde): broken N2-C3, O4-H5; formed O1-H5; ΔE 30.6 ± 0.8 kcal/mol

C=C(C)[B:1](C)[C:2](=O)N(CO)[SH:3] → C=C(C)[B:1](C)[S:3]N(CO)[CH:2]=O (rearrangement): broken B1-C2, S3-H4; formed B1-S3, C2-H4; ΔE -17.6 ± 0.8 kcal/mol

C=C(C)B(C)C(=O)[N:1](S)[CH2:2][OH:3] → C=C(C)B(C)C(=O)[NH:1]S.[CH2:2]=[O:3] (loss of formaldehyde): broken N1-C2, O3-H4; formed N1-H4; ΔE 24.1 ± 0.8 kcal/mol

C=C(C)[B:1](C)[C:2](=O)[N:3](CO)[SH:4] → C=C(C)[BH-:1](C)[C:2]#[O+].OC[N:3]=[S:4] (fragmentation): broken C2-N3, S4-H5; formed B1-H5; ΔE 51.4 ± 2.1 kcal/mol

C=C(C)B(C)[C:1](N(S)C[OH:3])=[O:2] → C=C(C)B(C)[C:1]1([OH:2])N(S)C[O:3]1 (rearrangement): broken O3-H4; formed C1-O3, O2-H4; ΔE 34.3 ± 0.8 kcal/mol

---

Br/C=C/C(=[O:1])[O:2][CH2:3][CH3:4] → Br/C=C/C([OH:1])=[O:2].[CH2:3]=[CH2:4] (loss of ethylene): broken O2-C3, C4-H5; formed O1-H5; ΔE 18.7 ± 0.6 kcal/mol

C[CH2:4][O:3][C:2](=O)/C=[CH:1]/Br → C[CH:4]=[O:3].O=[C:2]=C[CH2:1]Br (loss of acetaldehyde): broken C2-O3, C4-H5; formed C1-H5; ΔE 28.5 ± 0.6 kcal/mol

C[CH2:2]OC(/C=C/Br)=[O:1] → C/[CH:2]=[O+]/[C-](/C=C/Br)[OH:1] ([1,4] hydrogen shift): broken C2-H3; formed O1-H3; ΔE 67.3 ± 2.1 kcal/mol

CCOC(/[CH:1]=C/Br)=[O:2] → CCOC(=[C:1]=CBr)[OH:2] ([1,3] hydrogen shift): broken C1-H3; formed O2-H3; ΔE 40.8 ± 0.6 kcal/mol

CC[O:3][C:2](=O)/[CH:1]=C/Br → CC[OH:3].O=[C:2]=[C:1]=CBr (loss of ethanol): broken C1-H4, C2-O3; formed O3-H4; ΔE 54.5 ± 0.6 kcal/mol